Isomers by computed energy, kcal/mol (gas phase, electronic energies; best shapes found)

| isomer | energy |
|---|---|
| O=C(F)C(Cl)Cl | 0.0 |
| O=C(Cl)C(F)Cl | 4.9 ± 0.4 |
| O/C(Cl)=C(/F)Cl | 24.2 ± 0.4 |
| F[C@@]1(Cl)O[C@@H]1Cl | 29.6 ± 0.4 |
| FC1OC1(Cl)Cl | 31.3 ± 0.4 |

| isomer | energy |
|---|---|
| N=C=NN | 0.0 |
| N=C1NN1 | 15.3 ± 0.3 |
| NC1=NN1 | 15.8 ± 0.3 |
| [NH-]C1=N[NH2+]1 | 25.2 ± 0.3 |

| isomer | energy |
|---|---|
| CNC1=CC(C)(N)CNC1 | 0.0 |
| C=C(CC(C)(N)C=N)NC | 7.3 ± 0.7 |
| CN[C@@H]1CNC[C@@]2(C)N[C@@H]12 | 18.4 ± 0.7 |

| isomer | energy |
|---|---|
| CS/C(C)=C\N=C(/C)F | 0.0 |
| [C-]#[N+][C@@](C)(F)[C@@H](C)SC | 7.9 ± 0.7 |
| CS[C@@]1(C)C=N[C@@]1(C)F | 11.1 ± 0.7 |

| isomer | energy |
|---|---|
| CC(C=N)N[SiH2]O | 0.0 |
| CC(N)/C=N/[SiH2]O | 3.0 ± 0.5 |
| C=CC(N)N[SiH2]O | 3.9 ± 0.5 |
| C[C@@H]1[C@@H](N)N1[SiH2]O | 11.8 ± 0.5 |
| CC1C(N)[NH+]1[SiH2][O-] | 34.3 ± 0.5 |
| C/C=[N+](\[CH-]N)[SiH2]O | 44.0 ± 0.5 |

| isomer | energy |
|---|---|
| CC(=O)C(C)(O)O | 0.0 |
| C=C(O)C(C)(O)O | 12.6 ± 0.3 |
| C[C@]1(O)O[C@@]1(C)O | 17.8 ± 0.3 |

| isomer | energy |
|---|---|
| CCC1=NOPCO1 | 0.0 |
| CC/C(=N/O)PC=O | 11.3 ± 0.6 |
| CC/C(N=O)=P/CO | 34.8 ± 2.1 |
| CCC1(N=O)OCP1 | 39.9 ± 0.6 |
| CCC12OCP1[NH+]2[O-] | 53.0 ± 0.6 |

| isomer | energy |
|---|---|
| CCCS[C@@]1(C)S[C@H]1CO | 0.0 |
| CCCS[C@@]1(C)S[C@@H]1CO | 0.3 ± 0.7 |
| C=C(SCCC)C(O)CS | 3.1 ± 0.7 |
| C=C(SCCC)C(S)CO | 3.2 ± 0.7 |
| CC[CH-]/[S+]=C(\C)C(S)CO | 35.5 ± 0.7 |

| isomer | energy |
|---|---|
| CC/C([O-])=C/C(C)=O | 0.0 |
| C/C=C(\[O-])CC(C)=O | 17.0 ± 0.3 |
| C=C([O-])C(C)C(C)=O | 17.0 ± 0.3 |
| CCC([O-])=C=C(C)O | 42.1 ± 0.3 |

| isomer | energy |
|---|---|
| CCC(SS)C(N)=O | 0.0 |
| CCC(NC=O)SS | 8.4 ± 0.6 |
| CC/C(=C\NO)SS | 63.5 ± 0.6 |
| CC[C@@H](SS)[C@H]1NO1 | 70.5 ± 0.6 |